Easiest reactions found, calculated (gas phase, electronic energies; reactants and products apart; closed-shell steps only)

C=NC1CC/C(=C/C)C1=C
1. C=CC1=C(C)C(N=C)CC1; barrier 36.4 ± 0.7 kcal/mol, reaction energy -5.2 ± 0.7 kcal/mol  ([1,5] hydrogen shift)
2. C[C@H]1CN2CC3=C1CC[C@H]32; barrier 67.8 ± 0.7 kcal/mol, reaction energy +46.7 ± 0.7 kcal/mol

C[C@H]1CC[C@@H](C)/C1=C/O
1. C.CC1CCC=C1C=O; barrier 63.6 ± 0.4 kcal/mol, reaction energy +7.6 ± 0.4 kcal/mol  (loss of methane)
2. C[C@H]1CC[C@@H](C)[C@H]1C=O; barrier 66.2 ± 0.4 kcal/mol, reaction energy -5.1 ± 0.4 kcal/mol  ([1,3] hydrogen shift)
3. C/C=C(\C=O)C(C)CC; barrier 87.3 ± 0.4 kcal/mol, reaction energy +6.5 ± 0.4 kcal/mol
4. C/C=C(/C=O)C(C)CC; barrier 89.8 ± 0.5 kcal/mol, reaction energy +4.5 ± 0.4 kcal/mol

C=C=C/C(=C\C)N(N)C#CCl
1. C=C/C=C(\C=C)N(N)C#CCl; barrier 29.3 ± 0.8 kcal/mol, reaction energy -13.7 ± 0.8 kcal/mol  ([1,5] hydrogen shift)
2. C=C=C1/C(=C\C)N(N)[C]C1Cl; barrier 44.9 ± 0.8 kcal/mol, reaction energy -21.9 ± 0.8 kcal/mol
3. C=C=CC#CC.NN=C=CCl; barrier 56.7 ± 0.8 kcal/mol, reaction energy +12.6 ± 0.8 kcal/mol
4. C=C=C/C(=C\C)N1N/C1=C/Cl; barrier 86.6 ± 0.9 kcal/mol, reaction energy -9.7 ± 0.8 kcal/mol

C[BH2-]C(C=[N+](C)C)C(=O)O
1. CBC(CN(C)C)C(=O)O; barrier 5.2 ± 0.7 kcal/mol, reaction energy -12.3 ± 0.7 kcal/mol  ([1,3] hydrogen shift)
2. B[C@H](C(=O)O)[C@H](C)N(C)C; barrier 28.1 ± 0.8 kcal/mol, reaction energy +1.4 ± 0.7 kcal/mol  ([1,3] shift of a group)

C=C/C(F)=N/CCN
1. C=CC1(F)NCCN1; barrier 60.0 ± 0.6 kcal/mol, reaction energy -6.7 ± 0.6 kcal/mol
2. C=C/N=C(\F)C=C.N; barrier 62.9 ± 0.6 kcal/mol, reaction energy +12.0 ± 0.6 kcal/mol  (loss of ammonia)
3. C=C=C(F)NCCN; barrier 75.0 ± 0.6 kcal/mol, reaction energy +29.1 ± 0.6 kcal/mol  ([1,3] hydrogen shift)
4. C/C=C(F)/N=C/CN; barrier 84.3 ± 0.6 kcal/mol, reaction energy +1.8 ± 0.6 kcal/mol  ([1,5] hydrogen shift)

CC(=O)OP.OC1NCCO1
1. CC(=O)OC1NCCO1.OP; barrier 38.4 ± 0.8 kcal/mol, reaction energy +0.5 ± 0.8 kcal/mol
2. C[C@](O)(OP)O[C@H]1NCCO1; barrier 40.8 ± 0.8 kcal/mol, reaction energy +0.1 ± 0.8 kcal/mol  (addition)

CCC1(OC)NN1C
1. CC/C(OC)=[N+](\C)[NH-]; barrier 45.9 ± 0.6 kcal/mol, reaction energy +13.6 ± 0.6 kcal/mol  (ring opening)
2. C=NC(N)(CC)OC; barrier 56.7 ± 2.1 kcal/mol, reaction energy -31.3 ± 0.6 kcal/mol
3. CCC1=NN1C.CO; barrier 63.6 ± 0.6 kcal/mol, reaction energy +28.2 ± 0.6 kcal/mol  (loss of methanol)
4. CC/C(=N\C)NOC; barrier 63.7 ± 2.1 kcal/mol, reaction energy +3.3 ± 0.6 kcal/mol
5. CCC(=O)NN(C)C; barrier 64.9 ± 0.6 kcal/mol, reaction energy -33.6 ± 0.6 kcal/mol

CCC#CN(CCC)OC
1. C=O.CCC=C=NCCC; barrier 26.9 ± 0.7 kcal/mol, reaction energy -34.8 ± 0.7 kcal/mol  (loss of formaldehyde)
2. CC[C@H]1[C]N(OC)C[C@@H]1C; barrier 56.5 ± 0.7 kcal/mol, reaction energy -11.4 ± 0.7 kcal/mol

C=NC(N)(O)C(C)(C)S
1. C=NC(=O)C(C)(C)S.N; barrier 38.1 ± 0.6 kcal/mol, reaction energy +7.9 ± 0.6 kcal/mol  (loss of ammonia)
2. C/N=C(/N)O.CC(C)=S; barrier 46.9 ± 0.7 kcal/mol, reaction energy +9.6 ± 0.6 kcal/mol
3. C=N.CC(C)(S)C(N)=O; barrier 48.7 ± 0.6 kcal/mol, reaction energy +1.5 ± 0.6 kcal/mol
4. C=NC(=N)C(C)(C)S.O; barrier 52.2 ± 0.6 kcal/mol, reaction energy +14.1 ± 0.6 kcal/mol  (loss of water)
5. C=NC([NH3+])(O)C(C)(C)[S-]; barrier 74.9 ± 0.7 kcal/mol, reaction energy +16.1 ± 0.7 kcal/mol
6. C=NC(N)O.CC(C)=S; barrier 98.9 ± 0.6 kcal/mol, reaction energy +23.8 ± 0.6 kcal/mol

CC1=C(Cl)OCCN1C
1. C/N=C(\C)C(=O)Cl.C=C; barrier 47.1 ± 0.6 kcal/mol, reaction energy +11.2 ± 0.6 kcal/mol  (retro-[4+2] cycloaddition)
2. C=C1[C-](Cl)OCC[NH+]1C; barrier 75.7 ± 0.6 kcal/mol, reaction energy +63.2 ± 0.7 kcal/mol  ([1,3] hydrogen shift)
3. CC1=C(Cl)O[CH-]C[NH+]1C; barrier 77.0 ± 0.6 kcal/mol, reaction energy +67.0 ± 0.6 kcal/mol  (hydrogen shift)
4. C/C(Cl)=C1/OCCN1C; barrier 103.8 ± 0.7 kcal/mol, reaction energy +1.6 ± 0.6 kcal/mol
5. C/C(=C\Cl)N(C)CC=O; barrier 110.5 ± 0.7 kcal/mol, reaction energy +4.3 ± 0.6 kcal/mol

FC1SC1=C=S
1. F/C=C1/SC1=S; barrier 23.0 ± 2.1 kcal/mol, reaction energy -3.0 ± 0.4 kcal/mol  ([1,3] shift of a group)
2. FC(S)=C=C=S; barrier 45.9 ± 2.0 kcal/mol, reaction energy -4.2 ± 0.4 kcal/mol
3. FC(=S)C1=CS1; barrier 66.3 ± 0.5 kcal/mol, reaction energy +11.6 ± 0.4 kcal/mol  ([1,3] shift of a group)
4. FC(=C=S)C=S; barrier 69.8 ± 2.1 kcal/mol, reaction energy -6.4 ± 0.5 kcal/mol

C=C(/C(C)=C/C)C(C)N
1. C=C=C(C)CC.CC=N; barrier 63.7 ± 0.6 kcal/mol, reaction energy +31.0 ± 0.6 kcal/mol
2. C/C=C(\C)[C@]1(C)C[C@H]1N; barrier 76.3 ± 2.1 kcal/mol, reaction energy +7.4 ± 0.6 kcal/mol
3. C/C=C(\C)[C@]1(C)C[C@@H]1N; barrier 80.8 ± 2.1 kcal/mol, reaction energy +8.4 ± 0.6 kcal/mol
4. C=C1[C@H](N)C[C@@H](C)[C@@H]1C; barrier 101.3 ± 0.6 kcal/mol, reaction energy -14.2 ± 0.6 kcal/mol